[1,2] hydrogen shift, calculated (gas phase, electronic energies; closed-shell steps only; from a machine-learned potential, ±0.5 kcal/mol)

(reaction energy, barrier; kcal/mol)
CSC(=O)C1=[PH]2C=C12>>CSC(=O)C1C2=CP21  -10  24
CC(N=O)C(=O)F>>C/C([NH+]=O)=C(\[O-])F  -13  47
CC1NN=CC1=S>>CC1N=[NH+]C=C1[S-]  +12  61
N#CC(=O)C#CC1=CON1>>N#CC(=O)C#CC1[C]ON1  +43  68
CC1=N[C@H](C)C[C@@H]1O>>CC1=[NH+][C-](C)CC1O  +38  76
C=Cn1nccn1>>C=Cn1nc[c-][nH+]1  +52  86